Calculated reaction path (gas phase, electronic energies; from a machine-learned potential, ±2 kJ/mol)

COCC(CO)SP → C=C(CO)SP.CO (loss of methanol)

Reactant (Å):
C 1.008 0.271 2.555
O 0.870 1.314 1.612
C -0.029 1.019 0.573
C 0.487 -0.028 -0.417
C 0.205 0.386 -1.853
O 0.679 -0.534 -2.805
S -0.088 -1.739 -0.077
P -2.150 -1.810 -0.458
H 1.594 0.668 3.378
H 1.524 -0.597 2.135
H 0.031 -0.055 2.926
H -0.999 0.715 0.982
H -0.172 1.962 0.042
H 1.569 -0.116 -0.290
H -0.869 0.571 -1.978
H 0.723 1.327 -2.039
H 0.448 -1.416 -2.492
H -2.191 -1.249 -1.755
H -2.559 -0.613 0.174

Transition state (Å), 269 kJ/mol above it:
C 1.195 0.346 2.629
O 1.130 1.002 1.352
C -0.322 0.840 0.565
C 0.127 -0.058 -0.479
C 0.192 0.442 -1.898
O 1.192 -0.207 -2.664
S -0.268 -1.776 -0.291
P -2.288 -2.066 -0.879
H 2.233 0.346 2.949
H 0.825 -0.675 2.543
H 0.595 0.910 3.336
H -0.977 0.456 1.341
H -0.527 1.871 0.296
H 1.339 0.305 0.478
H -0.777 0.334 -2.406
H 0.444 1.504 -1.898
H 1.105 -1.149 -2.484
H -2.268 -1.365 -2.108
H -2.868 -0.985 -0.171

Product (Å), at 29 kJ/mol:
C 2.382 0.787 1.756
O 2.148 1.508 0.564
C -1.342 0.542 1.081
C -0.994 -0.191 0.022
C -0.322 0.376 -1.192
O 0.961 -0.200 -1.409
S -1.181 -1.960 0.087
P -2.471 -2.461 -1.507
H 3.255 0.136 1.676
H 1.518 0.182 2.044
H 2.568 1.512 2.544
H -1.830 0.097 1.937
H -1.123 1.600 1.103
H 1.968 0.867 -0.134
H -0.949 0.233 -2.075
H -0.163 1.442 -1.049
H 0.868 -1.154 -1.316
H -1.799 -1.823 -2.573
H -3.410 -1.418 -1.346

Changing bonds at start, saddle and product (Å; atoms numbered as listed): O2–C3 1.41, 1.66, 3.66; C4–H14 1.09, 1.59, 3.15; O2–H14 2.48, 1.14, 0.96


C=C(C)PCSC → C=C(C)[PH]1(C)CS1

Reactant (Å):
P 0.823 -0.101 0.557
C -0.951 -0.646 0.612
C 0.625 1.593 -0.093
C 0.295 1.694 -1.556
C 0.845 2.677 0.658
S -1.114 -2.265 1.391
C -0.419 -3.288 0.084
H 0.926 0.238 1.921
H -1.558 0.047 1.193
H -1.357 -0.691 -0.399
H 1.035 1.165 -2.158
H 0.263 2.734 -1.877
H -0.675 1.242 -1.772
H 1.085 2.605 1.710
H 0.801 3.670 0.226
H -0.417 -4.312 0.448
H 0.601 -2.986 -0.142
H -1.033 -3.229 -0.814

Transition state (Å), 266 kJ/mol above it:
P 0.053 -0.385 0.316
C -1.727 -0.746 0.296
C 0.373 1.358 -0.166
C 0.065 1.726 -1.589
C 0.948 2.206 0.695
S -1.679 -2.274 1.203
C 0.743 -2.639 0.345
H 0.265 -0.246 1.692
H -2.249 0.040 0.842
H -2.115 -0.837 -0.716
H 0.639 1.107 -2.281
H 0.299 2.770 -1.783
H -0.990 1.561 -1.815
H 1.165 1.918 1.716
H 1.211 3.214 0.400
H 0.646 -3.332 1.166
H 1.755 -2.265 0.264
H 0.372 -3.026 -0.594

Product (Å), at 58 kJ/mol:
P -0.189 -0.511 0.669
C -1.926 -0.776 0.518
C 0.433 1.047 -0.019
C 0.280 1.269 -1.497
C 0.960 1.952 0.810
S -1.935 -2.303 1.508
C 0.774 -1.789 -0.148
H 0.138 -0.419 2.014
H -2.483 0.060 0.942
H -2.207 -0.910 -0.528
H 0.816 0.509 -2.067
H 0.664 2.247 -1.782
H -0.770 1.213 -1.792
H 1.046 1.769 1.873
H 1.318 2.906 0.444
H 0.787 -2.677 0.471
H 1.779 -1.413 -0.334
H 0.288 -2.030 -1.092

Bond lengths, start to saddle to product (Å; atoms in order): S6–C7 1.80, 2.59, 3.22; P1–S6 3.02, 2.71, 2.64; P1–C7 3.45, 2.36, 1.80


C/C=C(\C)[C@@H](O)[C@@H](Cl)CO → C/C=C(\C)C(O)/C=C\O.Cl (loss of hydrogen chloride)

Reactant (Å):
C -0.952 -3.165 -0.558
C -0.542 -1.924 0.166
C -0.043 -0.801 -0.364
C 0.221 -0.576 -1.825
C 0.294 0.339 0.560
O 1.706 0.596 0.576
C -0.340 1.668 0.168
Cl -2.106 1.522 0.409
C 0.228 2.839 0.958
O 0.349 2.578 2.340
H -2.037 -3.273 -0.536
H -0.534 -4.048 -0.075
H -0.639 -3.167 -1.598
H -0.704 -1.930 1.239
H -0.560 0.049 -2.263
H 0.252 -1.505 -2.386
H 1.171 -0.061 -1.965
H -0.049 0.094 1.568
H 2.146 -0.252 0.667
H -0.197 1.864 -0.893
H 1.197 3.090 0.524
H -0.435 3.694 0.851
H 1.109 2.001 2.445

Transition state (Å), 250 kJ/mol above it:
C -1.219 -3.003 -0.574
C -0.736 -1.801 0.167
C -0.009 -0.791 -0.321
C 0.480 -0.667 -1.735
C 0.357 0.326 0.610
O 1.782 0.363 0.856
C 0.075 1.706 0.076
Cl -2.395 1.543 0.568
C 0.449 2.839 0.806
O 1.130 2.759 1.989
H -2.310 -2.991 -0.620
H -0.933 -3.918 -0.052
H -0.842 -3.053 -1.590
H -1.057 -1.726 1.201
H -0.188 -0.029 -2.319
H 0.528 -1.630 -2.236
H 1.475 -0.224 -1.762
H -0.182 0.223 1.552
H 2.048 -0.531 1.085
H -0.307 1.843 -0.922
H 0.512 3.797 0.302
H -0.762 2.667 0.951
H 1.637 1.934 1.975

Product (Å), at 33 kJ/mol:
C -0.728 -3.005 -1.389
C -0.780 -1.862 -0.427
C 0.034 -0.800 -0.370
C 1.200 -0.540 -1.276
C -0.220 0.244 0.694
O 0.904 0.350 1.582
C -0.483 1.603 0.117
Cl -1.870 2.274 3.253
C 0.295 2.693 0.199
O 1.472 2.823 0.839
H -1.656 -3.064 -1.958
H -0.626 -3.948 -0.852
H 0.095 -2.927 -2.093
H -1.583 -1.905 0.302
H 1.033 0.368 -1.859
H 1.380 -1.361 -1.963
H 2.105 -0.377 -0.692
H -1.095 -0.066 1.273
H 1.069 -0.516 1.958
H -1.394 1.700 -0.457
H -0.007 3.615 -0.280
H -1.264 2.355 2.121
H 1.652 1.980 1.283

Changing bonds at start, saddle and product (Å; atoms numbered as listed): C7–Cl8 1.79, 2.52, 3.49; C9–H22 1.09, 1.23, 2.50; Cl8–H22 2.78, 2.02, 1.29